Easiest computed reactions found for O=C(O)CCC(=O)O, by partner (gas phase, no zero-point energy; relative to separate molecules; closed-shell steps only)

| partner | products | barrier (kcal/mol) | reaction energy (kcal/mol) |
|---|---|---|---|
| 1,3-butadiene | C=CC(C)OC(=O)CCC(=O)O | 35.7 ± 0.5 | -14.0 ± 0.5 |
| formic acid | O=COC(O)(O)CCC(=O)O | 14.6 ± 0.5 | +3.1 ± 0.4 |
| ozone | O=C(O)CCC(=O)OOOO | 19.6 ± 0.5 | +11.4 ± 0.5 |
| trimethylamine | COC(O)(CCC(=O)O)N(C)C | 69.5 ± 0.8 | +6.8 ± 0.8 |
| formonitrile oxide | O=C(O)CCC(=O)O/C=N\O | 10.0 ± 0.8 | -24.2 ± 0.8 |
| phosphaethene | CPOC(=O)CCC(=O)O | 11.2 ± 0.7 | -34.5 ± 0.7 |
| ammonia | NC1(O)CCC(O)(O)O1 | 29.1 ± 0.6 | +9.2 ± 0.6 |
| pyrrole | O=C(O)CCC(=O)OC1CC=CN1 | 30.5 ± 0.9 | +3.5 ± 0.9 |
| hydroxylamine | NOC1(O)CCC(O)(O)O1 | 32.7 ± 0.7 | +4.6 ± 0.7 |
| hydrogen cyanide | N=COC(=O)CCC(=O)O | 21.9 ± 0.7 | -5.5 ± 0.7 |